Isomers by computed energy, kcal/mol (electronic energies, gas phase; best shapes found; from a machine-learned potential)

CCCC(C=S)OC  0.0
CC/C(=C\S)COC  0.4 ± 0.6
CCC(C=S)COC  0.8 ± 0.6
CC[C@@H]1[C@@H](S)[C@@H]1OC  7.9 ± 0.6

CC(=N)O/C(C=O)=C\O  0.0
C[C@@]12NOC[C@]1(C=O)O2  45.4 ± 0.6
C=C1NOC/C(=C/O)O1  51.0 ± 0.6
C=C=NOCC(=O)CO  57.6 ± 0.6
C=C(CO)OC(=C)N=O  68.6 ± 0.6

C=NO/C(C)=N\SC=N  0.0
CC1=NSC2NCN2O1  14.3 ± 0.7
C[C@@]12NS[C@@H]3N(CN31)O2  19.5 ± 0.7

C=CCCS(=O)(=O)Cl  0.0
C[C@@H]1C[C@H]1S(=O)(=O)Cl  3.0 ± 0.6
CC1CC=S(=O)(Cl)O1  34.1 ± 0.6
C=CCC=S(=O)(O)Cl  44.0 ± 0.6
C=C1CCS1(=O)(O)Cl  52.2 ± 0.7
C=CCOS(=C)(=O)Cl  54.5 ± 0.6

CC1CC=C(Cl)C1  0.0
Cl[C@]12CC[C@H](C1)C2  9.4 ± 0.5
Cl[C@@H]1C[C@H]2C[C@@H]1C2  11.3 ± 0.5
C=C(Cl)[C@@H]1C[C@H]1C  22.7 ± 0.5

C=[N+]([O-])[O-]  0.0
[CH]N([O-])O  32.4 ± 0.3
[CH2-]ON=O  39.8 ± 0.3